[R]CCl with methylborane: computed barriers against R (gas phase, electronic energies; reactants and products apart; lowest routes found; machine-learned potential, ±0.5 kcal/mol)

R = 2-hydroxyethyl: BC.OCCCCl → CBC(Cl)CCO.[H][H]

R,barrier / kcal/mol,reaction energy / kcal/mol
H,23.8,+1.6
2-hydroxyethyl,24.6,+1.6
cyanomethyl,24.9,+0.4
oxiranyl,25.0,+0.4
chloromethyl,29.8,+0.3